Computed barriers and reaction energies (gas phase, no zero-point energy; products apart; from a machine-learned potential, ±0.5 kcal/mol)

reactant: CNC1=C(N)[CH2:1][O:2]1
product: CNC(C(N)=[CH2:1])=[O:2]
bonds: broken C1–O2
barrier: 21.6 kcal/mol
reaction energy: -47.9 kcal/mol

reactant: C[NH:1]C1=C([NH2:2])CO1
product: C/[N:1]=C1\OCC1=[NH:2].[H:3][H:4]
bonds: broken N1–H3, N2–H4; formed H3–H4
barrier: 68.3 kcal/mol
reaction energy: 14.4 kcal/mol

reactant: CNC1=[C:1]([NH2:2])[CH2:3]O1
product: CNC(O[CH3:3])=[C:1]=[NH:2]
bonds: broken C1–C3, N2–H4; formed C3–H4
barrier: 97.6 kcal/mol
reaction energy: 10.1 kcal/mol